[1,3] hydrogen shift: 15 computed examples (gas phase, no zero-point energy; closed-shell steps only; from a machine-learned potential)

(reaction energy, barrier; kcal/mol)
- OCC=C=[OH+] → O/C=C/C=[OH+]: -48.6 ± 0.2, 29.2 ± 0.2
- CNC=C=CC(O)=S → CNC=C=CC(=O)S: -2.8 ± 0.6, 31.7 ± 0.6
- CCOCCC(=N)O → CCOCCC(N)=O: -11.2 ± 0.6, 35.2 ± 0.6
- NOC/C(O)=N\OCCl → NOCC(=O)NOCCl: -6.5 ± 0.6, 39.6 ± 0.6
- CC(=[SH+])C[N+](=O)[O-] → CC(=[SH+])/C=[N+](/[O-])O: -7.8 ± 0.5, 41.8 ± 0.5
- C=C=C=C(O)C(C)N(C)C → C=C=CC(=O)C(C)N(C)C: -14.9 ± 0.7, 48.5 ± 0.7
- C[PH]#[N+]/C(N)=C(/[O-])CS → CPNC(=N)C(=O)CS: 0.0 ± 0.6, 56.2 ± 0.6
- C=COCC(C)=S → C=CO/C=C(\C)S: 3.1 ± 0.5, 57.0 ± 0.5
- C=NC(F)/C(O)=C(\OS)[SiH2]S → C=N[C@H](F)C(=O)[C@H](OS)[SiH2]S: -4.4 ± 0.8, 58.8 ± 0.8
- CNC/C(C)=C(\O)P → CNCC(C)C(=O)P: -5.7 ± 0.6, 65.8 ± 0.6
- C[C@@H](F)[C@H](C)N=N → C/C(=N/N)C(C)F: -4.5 ± 0.5, 66.5 ± 0.5
- CC1=NCC(F)ON1 → C=C1NCC(F)ON1: 14.8 ± 0.6, 67.0 ± 0.6
- CC(N)/C=C/S → CC([NH3+])/[C-]=C/S: 66.5 ± 0.4, 69.2 ± 0.4
- O=C(Cl)C1CP1 → O/C(Cl)=C1/CP1: 28.7 ± 0.4, 75.0 ± 0.4
- CCCC(C)(/C=N/O)OC → CCCC(C)(CN=O)OC: 16.9 ± 0.7, 77.5 ± 0.7